Easiest reactions found, calculated (gas phase, no zero-point energy; reactants and products apart; closed-shell steps only; from a machine-learned potential)

# C=C1NCSCO1
- C=NC(=C)OCS: Ea = 2.12 ± 0.02 eV; ΔE = 0.51 ± 0.02 eV
- CC1=NCSCO1: Ea = 2.17 ± 0.02 eV; ΔE = -0.76 ± 0.02 eV
- C=C=[NH+]C[S-].C=O: Ea = 2.68 ± 0.02 eV; ΔE = 3.05 ± 0.02 eV
- C=C=N.C=O.C=S: Ea = 2.79 ± 0.02 eV; ΔE = 2.37 ± 0.02 eV

* * *

# CO[C@@H](ON)B(C)C[C@H](C)N
- COC1[NH2+]O[B-]1(C)CC(C)N: Ea = 0.84 ± 0.03 eV; ΔE = -0.37 ± 0.03 eV

* * *

# CC[C@@H]1S[C@@H]1C
- C/C=C/C(C)S: Ea = 2.57 ± 0.02 eV; ΔE = 0.15 ± 0.02 eV

* * *

# N=C=C=C=C(F)CO
- C=O.N=C=CC#CF: Ea = 2.32 ± 0.02 eV; ΔE = 1.16 ± 0.03 eV
- C=C(F)C#CC(=N)O: Ea = 2.72 ± 0.03 eV; ΔE = -1.38 ± 0.02 eV
- F.N=C=C=C=C=CO: Ea = 3.25 ± 0.02 eV; ΔE = 0.38 ± 0.02 eV

* * *

# C=C1CC[C@@H]1[C@H](O)CF
- CC1=CCC1.O=CCF: Ea = 2.03 ± 0.03 eV; ΔE = 0.86 ± 0.03 eV
- C=C(O)C1CCC1=C.F: Ea = 2.97 ± 0.03 eV; ΔE = 0.34 ± 0.03 eV
- C=C1CC/C1=C\CF.O: Ea = 3.09 ± 0.03 eV; ΔE = 0.55 ± 0.03 eV
- FC[C@H]1OC[C@H]2CC[C@@H]21: Ea = 3.73 ± 0.03 eV; ΔE = 0.60 ± 0.03 eV
- C=C1CCC1.O=CCF: Ea = 4.16 ± 0.03 eV; ΔE = 0.89 ± 0.03 eV
- C=C1CCC1C=O.CF: Ea = 4.67 ± 0.03 eV; ΔE = 0.74 ± 0.03 eV

* * *

# C[Si](C)(C)O/C=C\CF
- C=[Si](C)C.O=CCCF: Ea = 3.00 ± 0.03 eV; ΔE = 3.03 ± 0.03 eV
- C[SiH](C)C.O=C=CCF: Ea = 3.08 ± 0.03 eV; ΔE = 2.07 ± 0.03 eV
- C[SiH](C)C.O=C/C=C/F: Ea = 3.20 ± 0.03 eV; ΔE = 2.03 ± 0.03 eV
- C[Si](C)(C)C(F)/C=C\O: Ea = 3.64 ± 0.03 eV; ΔE = 1.11 ± 0.03 eV

* * *

# C[SiH](C)OC1(C)NNOCO1
- C=O.CC(=O)O[SiH](C)C.N=N: Ea = 1.01 ± 0.03 eV; ΔE = -0.18 ± 0.03 eV
- C/C(=[NH+]\NOC[O-])O[SiH](C)C: Ea = 2.00 ± 0.04 eV; ΔE = 1.86 ± 0.04 eV
- C/C(=N\NOCO)O[SiH](C)C: Ea = 2.04 ± 0.03 eV; ΔE = 0.16 ± 0.03 eV
- C/C(=N/NOCO)O[SiH](C)C: Ea = 2.12 ± 0.04 eV; ΔE = 0.20 ± 0.03 eV
- CC12NN(OCO1)[Si](C)(C)O2.[H][H]: Ea = 2.55 ± 0.04 eV; ΔE = 0.35 ± 0.03 eV
- C.C[SiH](C)OC1=NNOCO1: Ea = 4.46 ± 0.04 eV; ΔE = 0.36 ± 0.03 eV

* * *

# C=NOSCO.CC(C)C1=NOS1
- CC(C)=C1SON1CNOSCO: Ea = 1.74 ± 0.04 eV; ΔE = 0.27 ± 0.04 eV

* * *

# C[C@H]1[C@H](C)C[C@@H]1[SiH3]
- C/C=C/[SiH3].C=CC: Ea = 2.90 ± 0.09 eV; ΔE = 0.87 ± 0.02 eV

* * *

# FC(S)C1=NNC1
- C=C(N=N)C(F)S: Ea = 1.43 ± 0.02 eV; ΔE = -0.23 ± 0.02 eV
- F.S=CC1=NNC1: Ea = 1.95 ± 0.02 eV; ΔE = 0.21 ± 0.02 eV
- F[C@@H](S)[C@@H]1[CH-][NH+]=N1: Ea = 2.17 ± 0.02 eV; ΔE = 1.10 ± 0.02 eV
- CN/N=C1\SC1F: Ea = 3.20 ± 0.02 eV; ΔE = 0.00 ± 0.02 eV

* * *

# O=C1BCOC1(O)C1=CS1
- O=C1[C@@H]2BCO[C@@]1(O)C2=S: Ea = 0.22 ± 0.03 eV; ΔE = -1.75 ± 0.03 eV
- OC12OCBC1=[O+]C=C2[S-]: Ea = 0.77 ± 0.03 eV; ΔE = -0.74 ± 0.09 eV
- O=C(BCO)C(=O)C1=CS1: Ea = 1.85 ± 0.03 eV; ΔE = -0.17 ± 0.03 eV

* * *

# C#CC(C=C)(/C=C/O)COC
- C=C[C@@]1(COC)C(=C)[C@H]1C=O: Ea = 2.18 ± 0.02 eV; ΔE = -0.42 ± 0.02 eV
- C#C[C@@]1(COC)[C@H](C)[C@H]1C=O: Ea = 2.43 ± 0.02 eV; ΔE = -0.39 ± 0.02 eV
- C#C[C@@]1(COC)[C@@H](C)[C@@H]1C=O: Ea = 2.53 ± 0.02 eV; ΔE = -0.47 ± 0.02 eV
- C#C.C=C=C(/C=C/O)COC: Ea = 2.86 ± 0.02 eV; ΔE = 1.39 ± 0.02 eV
- C#CC(O)/C=C(/C=C)COC: Ea = 3.97 ± 0.09 eV; ΔE = 0.02 ± 0.02 eV